Computed reactions and barriers (gas phase, no zero-point energy; relative to separate molecules; from a machine-learned potential)

C=C[CH:4]=[CH2:5].Cl[CH:3]1[CH2:1][O:2]1>>C=C[CH2:4][CH2:5][CH2:1][C:3](Cl)=[O:2]
broken C1–O2, C3–H6; formed C1–C5, H6–C4
activation energy 29.8 ± 0.6 kcal/mol, reaction energy -56.5 ± 0.6 kcal/mol

C=C[CH:4]=[CH2:5].Cl[CH:3]1[CH2:1][O:2]1>>C=C[CH2:4][CH2:5][CH:3](Cl)[CH:1]=[O:2]
broken C1–H6, O2–C3; formed C3–C5, H6–C4
activation energy 43.6 ± 0.6 kcal/mol, reaction energy -44.5 ± 0.6 kcal/mol

C(C=[CH2:3])=[CH2:2].Cl[CH:1]1CO1>>Cl[C:1]1([CH2:3]/C=C\[CH3:2])CO1
broken C1–H4; formed C1–C3, H4–C2
activation energy 52.1 ± 0.6 kcal/mol, reaction energy -26.4 ± 0.6 kcal/mol

C(C=[CH2:3])=[CH2:2].ClC1O[CH2:1]1>>Cl[C@H]1O[C@H:1]1[CH2:3]/C=C\[CH3:2]
broken C1–H4; formed C1–C3, H4–C2
activation energy 55.1 ± 0.6 kcal/mol, reaction energy -25.4 ± 0.6 kcal/mol


C=C[CH:6]=[CH2:5].[CH:1]1([Br:4])[O:2][CH2:3]1>>C=C[CH:6]([Br:4])[CH2:5][CH2:3][CH:1]=[O:2]
broken C1–Br4, O2–C3; formed C3–C5, Br4–C6
activation energy 28.6 ± 0.6 kcal/mol, reaction energy -47.9 ± 0.6 kcal/mol

Br[CH:1]1C[O:2]1.C(C=[CH2:4])=[CH2:3]>>Br[CH:1]1C[O:2][CH2:4]C=C[CH2:3]1
broken C1–O2; formed C1–C3, O2–C4
activation energy 47.7 ± 0.6 kcal/mol, reaction energy -44.8 ± 0.6 kcal/mol

Br[CH:1]1CO1.C(C=[CH2:3])=[CH2:2]>>Br[C:1]1([CH2:3]/C=C\[CH3:2])CO1
broken C1–H4; formed C1–C3, H4–C2
activation energy 50.8 ± 0.6 kcal/mol, reaction energy -26.2 ± 0.6 kcal/mol

BrC1O[CH2:1]1.C(C=[CH2:3])=[CH2:2]>>Br[C@@H]1O[C@H:1]1[CH2:3]/C=C\[CH3:2]
broken C1–H4; formed C1–C3, H4–C2
activation energy 53.6 ± 0.6 kcal/mol, reaction energy -25.3 ± 0.6 kcal/mol

Br[CH:2]1O[CH2:1]1.C(C=[CH2:4])=[CH2:3]>>Br[CH:2]1O[CH2:1][CH2:4]C=C[CH2:3]1
broken C1–C2; formed C1–C4, C2–C3
activation energy 67.4 ± 0.6 kcal/mol, reaction energy -48.0 ± 0.6 kcal/mol


C(C=[CH2:3])=[CH2:2].C1OC1O[CH3:1]>>C(=C/[CH3:3])/[CH2:2][CH2:1]OC1CO1
broken C1–H4; formed C1–C2, H4–C3
activation energy 54.6 ± 2.0 kcal/mol, reaction energy -23.4 ± 0.4 kcal/mol

C1OC1O[CH3:1].C=C[CH:2]=[CH2:3]>>C=C[C@H:2]([CH2:1]O[C@@H]1CO1)[CH3:3]
broken C1–H4; formed C1–C2, H4–C3
activation energy 56.0 ± 2.0 kcal/mol, reaction energy -23.4 ± 0.4 kcal/mol


C(C=[CH2:3])=[CH2:2].FC(F)(F)C1O[CH2:1]1>>FC(F)(F)[C@H]1O[C@H:1]1[CH2:2]/C=C\[CH3:3]
broken C1–H4; formed C1–C2, H4–C3
activation energy 54.4 ± 0.8 kcal/mol, reaction energy -23.3 ± 0.8 kcal/mol

C(C=[CH2:3])=[CH2:2].FC(F)(F)C1O[CH2:1]1>>FC(F)(F)[C@@H]1O[C@H:1]1[CH2:2]/C=C\[CH3:3]
broken C1–H4; formed C1–C2, H4–C3
activation energy 54.9 ± 0.8 kcal/mol, reaction energy -25.2 ± 0.8 kcal/mol

C(C=[CH2:4])=[CH2:3].FC(F)(F)C1[CH2:1][O:2]1>>FC(F)(F)C1[CH2:1][CH2:4]C=C[CH2:3][O:2]1
broken C1–O2; formed C1–C4, O2–C3
activation energy 58.4 ± 2.1 kcal/mol, reaction energy -44.2 ± 0.8 kcal/mol

C=C[CH:4]=[CH2:3].FC(F)(F)C1[CH2:1][O:2]1>>C=C[C@H:4]1[O:2][C@H](C(F)(F)F)[CH2:1][CH2:3]1
broken C1–O2; formed C1–C3, O2–C4
activation energy 64.2 ± 2.2 kcal/mol, reaction energy -47.3 ± 0.8 kcal/mol